[1,3] hydrogen shift, calculated barrier and reaction energy (electronic energies, gas phase; closed-shell steps only; ±3 kJ/mol)

barrier, reaction energy in kJ/mol
O=C(S)C1=NNCNC1=O>>O=C(S)C1=NNCN=C1O  186  25
CN1NC1/C=C(/N)Cl>>CN1NC1CC(=N)Cl  281  -26
C=C(C)N[Si@H](OC)[C@H](Br)OC>>CO[C@@H](Br)[Si@H](N=C(C)C)OC  284  7
CC(N)(F)C(=O)CS>>CC(N)(F)/C(O)=C/S  296  18
O=C(Cl)[C@H]1CO[C@H]1Br>>O/C(Cl)=C1/COC1Br  316  75
CCC(S)(Cl)C(=N)CN>>CCC(S)(Cl)/C(N)=C\N  349  17